Computed reactant, transition state and product (gas phase, electronic energies; from a machine-learned potential, ±0.5 kcal/mol)

CC#CC(C)P → C#CC.CC=P

Reactant (Å):
C -2.871 0.426 0.145
C -1.430 0.343 -0.075
C -0.238 0.281 -0.260
C 1.202 0.174 -0.456
C 1.633 -1.272 -0.723
P 2.186 0.846 0.983
H -3.090 0.857 1.120
H -3.341 1.049 -0.614
H -3.324 -0.562 0.101
H 1.491 0.790 -1.312
H 2.707 -1.326 -0.892
H 1.383 -1.903 0.129
H 1.118 -1.666 -1.597
H 1.499 0.125 1.986
H 1.427 2.019 1.184

Transition state (Å), 98 kcal/mol above it:
C -2.999 0.233 0.636
C -1.611 0.140 0.199
C -0.454 0.029 -0.182
C 1.513 0.256 -0.450
C 1.833 -1.120 -0.955
P 2.352 0.751 1.079
H -3.049 0.668 1.634
H -3.572 0.867 -0.039
H -3.465 -0.750 0.667
H 1.329 1.019 -1.194
H 2.849 -1.083 -1.350
H 1.817 -1.840 -0.140
H 1.145 -1.440 -1.733
H 0.642 0.329 0.619
H 2.022 2.120 0.932

Product (Å), at 24 kcal/mol:
C -3.847 0.143 0.861
C -2.419 0.093 0.566
C -1.236 0.058 0.333
C 2.543 0.392 -0.621
C 2.607 -1.023 -1.100
P 2.765 0.817 0.983
H -4.013 0.572 1.848
H -4.370 0.754 0.130
H -4.279 -0.855 0.845
H 2.338 1.144 -1.375
H 3.383 -1.136 -1.858
H 2.818 -1.714 -0.285
H 1.664 -1.317 -1.566
H -0.191 0.039 0.145
H 2.590 2.214 0.816

Bond lengths, start to saddle to product (Å; atoms in order): C3-C4 1.46, 2.00, 3.91; P6-H14 1.41, 1.82, 3.17; C3-H14 2.84, 1.39, 1.06


C[C@]12C[C@@]1(F)OCON2 → C=O.CC(=N)CC(=O)F (loss of formaldehyde)

Reactant (Å):
C -1.782 0.749 -0.267
C -0.311 0.572 -0.038
C 0.699 1.173 -1.020
C 0.516 -0.295 -0.911
F -0.058 -0.981 -1.933
O 1.505 -0.991 -0.278
C 1.107 -1.641 0.924
O 0.047 -0.990 1.589
N 0.062 0.429 1.352
H -2.018 0.730 -1.329
H -2.110 1.697 0.154
H -2.326 -0.055 0.225
H 0.263 1.662 -1.878
H 1.624 1.589 -0.647
H 2.010 -1.647 1.538
H 0.754 -2.653 0.732
H 1.022 0.733 1.494

Transition state (Å), 24 kcal/mol above it:
C -1.778 0.806 -0.245
C -0.309 0.775 0.060
C 0.698 1.164 -1.018
C 0.649 -0.284 -0.960
F -0.141 -0.926 -1.849
O 1.526 -0.993 -0.345
C 1.040 -1.771 1.023
O -0.009 -1.222 1.558
N 0.047 0.606 1.343
H -1.964 0.746 -1.314
H -2.214 1.730 0.135
H -2.268 -0.034 0.242
H 0.231 1.617 -1.880
H 1.617 1.628 -0.690
H 1.989 -1.688 1.559
H 0.842 -2.764 0.623
H 1.055 0.690 1.465

Product (Å), at -54 kcal/mol:
C -1.577 0.956 0.060
C -0.180 1.472 0.211
C 0.802 1.154 -0.912
C 1.018 -0.319 -1.082
F 0.023 -0.888 -1.790
O 1.913 -0.980 -0.676
C 0.347 -2.893 0.988
O -0.588 -2.143 1.123
N 0.137 2.167 1.228
H -1.977 1.212 -0.922
H -2.202 1.384 0.838
H -1.590 -0.130 0.150
H 0.407 1.549 -1.848
H 1.767 1.607 -0.699
H 1.291 -2.742 1.531
H 0.298 -3.758 0.311
H 1.120 2.433 1.198

Bond lengths, start to saddle to product (Å; atoms in order): C2-C4 1.48, 1.75, 2.51; O6-C7 1.42, 1.65, 2.98; O8-N9 1.44, 1.84, 4.37


CN(O)[SiH2]CS → CN[SiH](O)CS

Reactant (Å):
C -1.111 0.979 -1.315
N -0.222 -0.146 -1.114
O -1.010 -1.309 -0.777
Si 1.170 -0.052 -0.078
C 0.805 0.173 1.742
S 0.058 -1.288 2.526
H -0.497 1.862 -1.491
H -1.732 0.812 -2.195
H -1.759 1.162 -0.455
H -0.952 -1.851 -1.569
H 1.941 -1.290 -0.269
H 1.899 1.137 -0.564
H 0.189 1.055 1.920
H 1.752 0.334 2.260
H -0.741 -1.638 1.512

Transition state (Å), 41 kcal/mol above it:
C -0.941 1.352 -1.382
N 0.056 0.331 -1.467
O -0.626 -1.356 -0.533
Si 0.862 -0.403 -0.146
C 0.496 -0.026 1.650
S -0.007 -1.450 2.658
H -0.441 2.266 -1.715
H -1.724 1.155 -2.112
H -1.362 1.508 -0.387
H -0.475 -2.029 -1.206
H 1.874 -1.447 -0.387
H 1.785 0.869 -0.467
H -0.241 0.775 1.733
H 1.413 0.347 2.109
H -0.883 -1.956 1.785

Product (Å), at -82 kcal/mol:
C -0.530 1.605 -1.356
N 0.493 0.580 -1.224
O -0.866 -1.626 -0.255
Si 0.477 -0.688 -0.093
C 0.348 -0.120 1.675
S 0.232 -1.514 2.839
H -0.181 2.584 -1.028
H -0.882 1.691 -2.385
H -1.390 1.338 -0.743
H -1.039 -1.984 -1.125
H 1.728 -1.436 -0.318
H 1.314 0.732 -1.784
H -0.487 0.566 1.824
H 1.260 0.413 1.946
H -0.689 -2.205 2.160

Bond lengths, start to saddle to product (Å; atoms in order): N2-O3 1.44, 2.05, 2.77; Si4-H12 1.48, 1.60, 2.36; N2-H12 2.54, 2.07, 1.00; O3-Si4 2.61, 1.81, 1.65